Loss of chloromethane: 4 computed examples (gas phase, no zero-point energy; products apart; closed-shell steps only)

reaction energy, barrier in eV
CCC(Cl)(Br)OC>>CCC(=O)Br.CCl  -0.16 ± 0.02  3.06 ± 0.02
CCC(CCl)CC=O>>CC/C=C/C=O.CCl  +0.94 ± 0.02  4.02 ± 0.09
COC(C)(Cl)C1=NC1>>CC(=O)C1=NC1.CCl  +0.21 ± 0.02  3.22 ± 0.02
NC(CCl)CC=O>>CCl.N=CCC=O  +0.98 ± 0.02  4.55 ± 0.02